[R]C1COOC1 (loss of formaldehyde): computed barriers for 5 substituents R (electronic energies, gas phase; products apart; closed-shell steps only; lowest routes found; from a machine-learned potential)

R = 2-thienyl: c1csc(C2COOC2)c1 → C=O.O=CCc1cccs1

| R | barrier (kJ/mol) | reaction energy (kJ/mol) |
|---|---|---|
| cyano | 184 ± 9 | -149 ± 2 |
| 2-thienyl | 149 ± 3 | -150 ± 3 |
| 4-chlorophenyl | 158 ± 4 | -150 ± 4 |
| 4-pyridyl | 166 ± 3 | -149 ± 3 |
| 2-furyl | 148 ± 2 | -150 ± 2 |